Calculated relative energies of isomers, kJ/mol (gas phase, electronic energies; best shapes found)

| isomer | energy |
|---|---|
| COC(O)CC(=O)O | 0 |
| COC1CC(O)(O)O1 | 102 ± 1 |
| COC(O)C=C(O)O | 123 ± 1 |

---

| isomer | energy |
|---|---|
| C=C1C(=O)C(C)=CC1(C)S | 0 |
| C=C/C(O)=C(/C)C1SC1=C | 160 ± 3 |
| C=C=C(O)/C(C)=C\C(=C)S | 212 ± 3 |